Computed activation energies (electronic energies, gas phase; closed-shell steps only; machine-learned potential)

Start: CC1(NC#CCl)CCC1
- CC1=CCC1.N=C=CCl: barrier 209 ± 3 kJ/mol
- C=C1CCC1.N=C=CCl: barrier 214 ± 3 kJ/mol
- CC1=[NH+][C-]=C(Cl)CCC1: barrier 262 ± 3 kJ/mol  ([1,4] shift of a group)
- CC1(N=C=CCl)CCC1: barrier 321 ± 3 kJ/mol
- C.ClC#CN=C1CCC1: barrier 408 ± 3 kJ/mol  (loss of methane)


Start: CC(O)N(C)C[SiH3]
- CC=O.CNC[SiH3]: barrier 170 ± 2 kJ/mol  (loss of acetaldehyde)
- CC1O[SiH2]CN1C.[H][H]: barrier 176 ± 2 kJ/mol  (loss of hydrogen)
- C=CN(C)C[SiH3].O: barrier 223 ± 2 kJ/mol  (loss of water)
- C=CO.CNC[SiH3]: barrier 287 ± 2 kJ/mol
- C[SiH2]N(C)C(C)O: barrier 309 ± 2 kJ/mol
- C.CN(C=O)C[SiH3]: barrier 316 ± 2 kJ/mol  (loss of methane)
- CN1C[SiH2]CC1O.[H][H]: barrier 334 ± 2 kJ/mol  (loss of hydrogen)


Start: C=C1CCCC1(C)OSCF
- C=C1CCCC1(C)O.FC=S: barrier 244 ± 3 kJ/mol
- C=C1CCCC1=C.OSCF: barrier 246 ± 4 kJ/mol
- C[C@]12CCC[C@@]1(C)OS[C@@H]2F: barrier 351 ± 4 kJ/mol
- C=CC/C(C)=C(/C)OSCF: barrier 355 ± 9 kJ/mol
- C[C@@]1(OSCF)[C@@H]2CC[C@@]21C: barrier 389 ± 9 kJ/mol
- C=C(CCC)C(=C)OSCF: barrier 471 ± 3 kJ/mol